Easiest reactions found, calculated (gas phase, electronic energies; reactants and products apart; ±0.5 kcal/mol)

reaction, barrier, reaction energy (kcal/mol)
C=CC.NC1[NH+]=[Si-]1>>CCCC(N)[N+]#[Si-]  43.5  -48.3
CC1(N)CCN1F>>CC(N)(F)N1CC1  39.4  -37.2
CC1(N)CCN1F>>C=C(C)N.C=NF  44.5  14.0
CC1(N)CCN1F>>CC(=N)CCNF  45.5  -2.5
CC1(N)CCN1F>>CC1(N)CC=N1.F  48.0  -28.3
CC1(N)CCN1F>>CC1(N)CN1CF  60.7  -28.0
O=C/C=C\P>>O/C=C\C=P  19.7  2.2
O=C/C=C\P>>C1=COPC1  41.9  -18.6